Loss of ethanol, calculated reaction energy and barrier (electronic energies, gas phase; products apart; closed-shell steps only)

reaction energy, barrier in eV
- COCC(O)CCO → CCO.COCC=O: +0.83 ± 0.01, 4.01 ± 0.01
- CCO[C@@](O)(Br)[C@H](CC)SC → CC/C(SC)=C(/O)Br.CCO: +1.06 ± 0.03, 3.14 ± 0.03
- CCOC(F)(Cl)/N=C\S → CCO.F/C(Cl)=N\C=S: +1.13 ± 0.03, 1.36 ± 0.03
- CCO[C@@](O)(Br)[C@H](CC)SC → CCC(SC)C(=O)Br.CCO: +0.41 ± 0.03, 1.95 ± 0.03